Computed reactant, transition state and product (gas phase, electronic energies; machine-learned potential, ±0.6 kcal/mol)

CN1CNNC2(F)CCCN12 → CN1CNN=C2CCCN21.F (loss of hydrogen fluoride)

Start (Å)
C -1.8 -0.9 -1.0
N -0.4 -1.3 -0.7
C 0.5 -1.1 -1.8
N 0.5 0.3 -2.2
N 1.2 1.0 -1.1
C 0.4 0.8 0.1
F -0.8 1.6 -0.0
C 1.0 1.3 1.4
C 0.4 0.4 2.5
C -0.4 -0.6 1.7
N 0.1 -0.5 0.4
H -2.2 -1.7 -1.7
H -2.4 -1.0 -0.1
H -1.9 0.0 -1.5
H 1.4 -1.5 -1.5
H 0.1 -1.6 -2.7
H 1.2 0.4 -2.9
H 1.2 2.0 -1.3
H 0.9 2.4 1.6
H 2.1 1.1 1.4
H -0.3 1.0 3.1
H 1.1 -0.1 3.1
H -1.5 -0.4 1.7
H -0.3 -1.7 2.0

Saddle point (Å), 19 kcal/mol above the start
C -1.8 -0.8 -1.1
N -0.5 -1.3 -0.7
C 0.5 -1.3 -1.7
N 0.6 0.1 -2.2
N 1.2 0.9 -1.1
C 0.7 0.6 0.1
F -0.8 2.2 -0.4
C 1.0 1.3 1.4
C 0.5 0.3 2.5
C -0.4 -0.6 1.8
N 0.0 -0.5 0.4
H -2.1 -1.3 -1.9
H -2.5 -1.0 -0.3
H -1.8 0.3 -1.2
H 1.4 -1.7 -1.3
H 0.1 -1.8 -2.6
H 1.4 0.1 -2.9
H 0.7 1.9 -1.2
H 0.4 2.2 1.4
H 2.0 1.6 1.4
H 0.1 0.8 3.3
H 1.4 -0.2 2.8
H -1.5 -0.3 1.8
H -0.4 -1.7 2.1

Product (Å), -17 kcal/mol from the start
C -2.0 -1.2 -1.2
N -0.7 -1.3 -0.6
C 0.3 -1.2 -1.6
N 0.4 0.2 -2.1
N 0.8 1.1 -1.0
C 0.3 0.7 0.1
F 2.5 3.0 -1.2
C 0.6 1.4 1.4
C 0.5 0.3 2.4
C -0.5 -0.7 1.8
N -0.5 -0.3 0.4
H -2.2 -2.1 -1.8
H -2.7 -1.3 -0.3
H -2.2 -0.3 -1.7
H 1.3 -1.4 -1.2
H 0.1 -1.8 -2.4
H 1.0 0.4 -2.8
H 1.9 2.3 -1.2
H -0.2 2.2 1.6
H 1.6 1.9 1.4
H 0.1 0.6 3.4
H 1.4 -0.2 2.6
H -1.5 -0.6 2.2
H -0.2 -1.7 1.9

Bond lengths, start to saddle to product (Å; atoms in order): N5-H18 1.01, 1.05, 1.65; C6-F7 1.44, 2.26, 3.43; F7-H18 2.38, 1.75, 0.95


C/C=C(/OC)OCCCC → C=CCC.CCC(=O)OC

Start (Å)
C -0.7 -1.4 2.8
C -1.6 -0.4 2.1
C -1.5 -0.2 0.8
O -2.3 0.7 0.2
C -3.2 0.2 -0.8
O -0.7 -1.0 -0.0
C 0.2 -0.2 -0.9
C 1.3 0.4 -0.1
C 2.2 1.2 -0.9
C 3.0 0.4 -2.0
H 0.0 -1.8 2.2
H -1.3 -2.1 3.3
H -0.2 -0.8 3.6
H -2.3 0.2 2.6
H -3.7 1.1 -1.3
H -2.6 -0.3 -1.6
H -3.9 -0.4 -0.4
H -0.4 0.5 -1.4
H 0.5 -1.0 -1.6
H 1.8 -0.4 0.4
H 0.8 1.0 0.7
H 1.7 2.0 -1.4
H 2.9 1.7 -0.2
H 2.3 0.0 -2.7
H 3.7 1.1 -2.5
H 3.5 -0.4 -1.5

Saddle point (Å), 36 kcal/mol above the start
C -0.4 -1.2 2.6
C -0.9 -0.0 1.8
C -1.6 -0.2 0.7
O -2.3 0.9 0.2
C -3.0 0.7 -1.0
O -1.5 -1.2 -0.1
C 0.4 -1.1 -0.9
C 1.2 -0.3 -0.1
C 1.6 1.1 -0.6
C 2.8 0.9 -1.6
H -0.2 -2.0 2.0
H -1.1 -1.4 3.4
H 0.6 -0.9 3.1
H -1.0 1.0 2.3
H -3.5 1.6 -1.2
H -2.4 0.4 -1.8
H -3.8 -0.1 -0.8
H -0.1 -0.7 -1.8
H 0.4 -2.2 -0.9
H 1.9 -0.8 0.5
H 0.4 0.0 0.8
H 0.8 1.6 -1.1
H 1.9 1.7 0.2
H 2.5 0.3 -2.5
H 3.1 1.9 -2.0
H 3.6 0.4 -1.2

Product (Å), -18 kcal/mol from the start
C -0.3 -1.2 2.6
C -0.9 0.0 2.0
C -1.9 -0.3 0.9
O -2.2 0.8 0.2
C -3.2 0.5 -0.8
O -2.3 -1.4 0.6
C 0.5 -1.1 -1.3
C 1.5 -0.4 -0.7
C 1.8 1.0 -1.0
C 3.2 1.1 -1.7
H 0.2 -1.8 1.9
H -1.1 -1.8 3.0
H 0.4 -0.9 3.4
H -1.4 0.6 2.7
H -3.4 1.5 -1.3
H -2.8 -0.1 -1.6
H -4.1 0.1 -0.4
H -0.2 -0.6 -1.9
H 0.3 -2.1 -1.0
H 2.2 -1.0 -0.1
H -0.1 0.6 1.5
H 1.0 1.5 -1.6
H 1.9 1.6 -0.1
H 3.1 0.6 -2.7
H 3.4 2.2 -1.9
H 4.0 0.7 -1.2

Bond lengths, start to saddle to product (Å; atoms in order): O6-C7 1.43, 2.03, 3.36; C8-H21 1.09, 1.23, 2.97; C2-H21 3.10, 1.62, 1.09